Computed activation energies (gas phase, electronic energies)

CC(C)O/N=C/O
1. CC(C)ONC=O; barrier 40.8 ± 0.5 kcal/mol
2. CC(C)O.N#CO; barrier 62.9 ± 0.5 kcal/mol
3. C=CC.O=NCO; barrier 65.6 ± 0.5 kcal/mol
4. C=CC.O/C=N/O; barrier 69.1 ± 0.5 kcal/mol

* * *

CN[C@]1(Cl)C[C@]1(C)N
1. C/N=C1\CC1(C)N.Cl; barrier 31.5 ± 0.6 kcal/mol
2. CNC1=CC1(C)N.Cl; barrier 40.9 ± 0.6 kcal/mol
3. CNC1(Cl)C=C1C.N; barrier 100.1 ± 2.1 kcal/mol